Isomers, calculated energies in kcal/mol (electronic energies, gas phase; best shapes found; ±0.5 kcal/mol)

| isomer | energy |
|---|---|
| CP(Cl)C(=O)C#N | 0 |
| CP1OC1(Cl)C#N | 20 |
| C=PC(O)(Cl)C#N | 32 |
| C=POC(Cl)=C=N | 49 |
| CP1OC12N=C2Cl | 60 |